Calculated reactions, lowest barriers found (gas phase, no zero-point energy; relative to separate molecules; ±0.8 kcal/mol)

Reactions of COC(F)=C=O.C[C@H]1C(=N)[C@@H]1N

| product | barrier (kcal/mol) | reaction energy (kcal/mol) | kind |
|---|---|---|---|
| CO[C@@]1(F)C(=N)[C@H](N)[C@@H](C)C1=O | 30.2 | -89.3 |  |